Calculated barriers (electronic energies, gas phase; relative to separate molecules; closed-shell steps only; machine-learned potential)

reaction, barrier (kcal/mol)
C=C(N)C(C)(C)C(=S)OC >> C=C(N)C(C)(C)C(=O)SC  52.0 ± 0.7
C=C(N)C(C)(C)C(=S)OC >> C=C=N.COC(S)=C(C)C  62.5 ± 0.7
C=C(N)C(C)(C)C(=S)OC >> COC(=S)C(C)(C)C(C)=N  62.9 ± 0.7
C=C(N)C(C)(C)C(=S)OC >> C=C1NC(S)(OC)C1(C)C  69.3 ± 0.7
C=C(N)C(C)(C)C(=S)OC >> [CH-]=C([NH3+])C(C)(C)C(=S)OC  73.0 ± 0.7
C=C(N)C(C)(C)C(=S)OC >> C=C=N.COC(=S)C(C)C  107.7 ± 0.7
N#C[C@H]1[C@H]2NN12 >> N#C/C=N\C=N  24.6 ± 2.0
N#C[C@H]1[C@H]2NN12 >> C#N.N#CC=N  52.4 ± 0.4
N#C[C@H]1[C@H]2NN12 >> N#C[C-]1C2[NH2+]N12  57.6 ± 0.4
C/N=N/C1=CC1.C=NCC(=N)F >> C=NC[C@]1(F)N[C@@H]2CC2=NN1C  17.3 ± 0.9
C[Si]1(C)CCC1.OC1=CBCC1 >> C[Si](C)(O)CCCC1=CBCC1  57.0 ± 0.9
C/C=C\C/N=C(/C)O >> CCC1CN1C(C)=O  39.2 ± 0.6
C/C=C\C/N=C(/C)O >> C=CC.C=NC(C)=O  48.8 ± 0.6
C/C=C\C/N=C(/C)O >> CCC1CN=C(C)O1  55.0 ± 0.6
C/C=C\C/N=C(/C)O >> CC(=O)N1CCC1C  61.1 ± 0.6
C/C=C\C/N=C(/C)O >> C=CCCNC(C)=O  61.7 ± 0.6
C/C=C\C/N=C(/C)O >> C=C=NC/C=C\C.O  70.2 ± 0.6
C/C=C\C/N=C(/C)O >> C=C(O)N1CC1CC  70.9 ± 0.6
NC(CCl)CC#CCl >> C=C=CCl.N=CCCl  51.2 ± 0.6
NC(CCl)CC#CCl >> C=C(N)CC#CCl.Cl  62.0 ± 0.6
NC(CCl)CC#CCl >> ClCC1CC(Cl)=CN1  80.4 ± 2.1
NC(CCl)CC#CCl >> CCl.N=CCC#CCl  108.0 ± 0.6
CC[C@H](C)C(=C=O)[C@](C)(N)F >> C=C(N)C(=C=O)C(C)CC.F  36.9 ± 0.8
CC[C@H](C)C(=C=O)[C@](C)(N)F >> CCC(C)C(=C=O)C(C)=N.F  37.6 ± 0.8
CC[C@H](C)C(=C=O)[C@](C)(N)F >> CC[C@H](C)C1=C(O)N[C@]1(C)F  69.5 ± 0.8
CC[C@H](C)C(=C=O)[C@](C)(N)F >> CC(=N)F.CCC(C)C=C=O  72.0 ± 0.8
CC[C@H](C)C(=C=O)[C@](C)(N)F >> C=CCC.CC(N)(F)C#CO  73.3 ± 0.8
CC[C@H](C)C(=C=O)[C@](C)(N)F >> C/C=C/C.CC(N)(F)C#CO  73.5 ± 0.8
CC[C@H](C)C(=C=O)[C@](C)(N)F >> C=C(F)C(=C=O)C(C)CC.N  78.6 ± 0.8
CC[C@H](C)C(=C=O)[C@](C)(N)F >> C.CCC(C)C(=C=O)C(=N)F  105.6 ± 0.8
CC1(N[SiH3])CC1 >> CC(=N)CC[SiH3]  53.8 ± 0.5
CC1(N[SiH3])CC1 >> C=CC(C)N[SiH3]  65.6 ± 0.5
CC1(N[SiH3])CC1 >> C=C(CC)N[SiH3]  66.4 ± 2.0
CC1(N[SiH3])CC1 >> C/C=C(\C)N[SiH3]  66.4 ± 0.4
CC1(N[SiH3])CC1 >> C[C@]1(N)C[C@H]1[SiH3]  78.7 ± 0.4
CC1(N[SiH3])CC1 >> CC1([NH2+][SiH3])[CH-]C1  78.8 ± 0.5
CC1(N[SiH3])CC1 >> C=C1CC1.N[SiH3]  81.0 ± 0.4
CC1(N[SiH3])CC1 >> C.[SiH3]N=C1CC1  109.2 ± 0.4
C=C[C@]1(C(=C)O)C[C@@H](C)C1=O >> C/C=C1/CC(C)C1=O.C=C=O  46.3 ± 0.4
C=C[C@]1(C(=C)O)C[C@@H](C)C1=O >> C=C[C@]12C[C@@H](C)[C@@]1(O)CC2=O  47.3 ± 0.4
C=C[C@]1(C(=C)O)C[C@@H](C)C1=O >> C=C[C@@]12C[C@@H](C)C(=O)[C@]1(O)C2  55.3 ± 2.0
C=C[C@]1(C(=C)O)C[C@@H](C)C1=O >> C=C[C@]1(C(=C)O)C[C@]1(C)C=O  67.7 ± 0.5
C=C[C@]1(C(=C)O)C[C@@H](C)C1=O >> C=C=O.C=CC(=C=O)CCC  70.6 ± 0.5
CC/C(=N\CS)NC(C)NO >> CC/C(NC[S-])=[NH+]/C(C)NO  32.3 ± 0.8
CC/C(=N\CS)NC(C)NO >> CC/C(=N\CS)NC(C)[NH2+][O-]  49.2 ± 0.8
CC/C(=N\CS)NC(C)NO >> CC/C(=N\C(C)NO)NCS  55.1 ± 0.8
CC/C(=N\CS)NC(C)NO >> CC/C(=N\CS)NC(C)=N.O  65.9 ± 0.8
CC/C(=N\CS)NC(C)NO >> C/C=N/O.CC/C(N)=N\CS  68.6 ± 0.8
CC/C(=N\CS)NC(C)NO >> CC.CC(N=C=NCS)NO  97.9 ± 0.8
CC/C(=N\CS)NC(C)NO >> C.CCC(/N=C/NO)=N\CS  99.0 ± 0.8
C#CN(C)C[SiH2]N >> CN1[C]C[SiH](N)C1  33.9 ± 0.6
C#CN(C)C[SiH2]N >> C=C1N[SiH2]CN1C  48.9 ± 0.5
C#CN(C)C[SiH2]N >> CN1[C]CN[SiH2]C1  52.3 ± 0.5
C#CN(C)C[SiH2]N >> CN1C=C[SiH](N)C1  55.0 ± 0.5
C#CN(C)C[SiH2]N >> C#C[NH+](C)C[SiH-]N  62.6 ± 0.5
O[C@H]1N(P)CO[C@@]1(O)CS >> O=CC(O)(CS)OCNP  43.3 ± 0.7
O[C@H]1N(P)CO[C@@]1(O)CS >> O=C(CS)C(O)N(P)CO  47.1 ± 0.7
O[C@H]1N(P)CO[C@@]1(O)CS >> O.OC1(CS)C=[N+]([PH-])CO1  54.7 ± 0.7
O[C@H]1N(P)CO[C@@]1(O)CS >> O.OC1/C(=C\S)OCN1P  69.8 ± 0.7
O[C@H]1N(P)CO[C@@]1(O)CS >> OCN(P)C(O)/C(O)=C\S  73.5 ± 0.7
O[C@H]1N(P)CO[C@@]1(O)CS >> O.OC1=C(CS)OCN1P  77.8 ± 0.7
O[C@H]1N(P)CO[C@@]1(O)CS >> O=CN(P)COC(O)CS  83.1 ± 0.7